Easiest reactions found, calculated (electronic energies, gas phase; reactants and products apart; from a machine-learned potential, ±3 kJ/mol)

# CC1(C(N)=O)OC(F)=C1N
→ C/C(C(N)=O)=C(\N)C(=O)F: reaction energy -157 kJ/mol   barrier 93 kJ/mol
→ C/C(C(N)=O)=C(/N)C(=O)F: reaction energy -179 kJ/mol   barrier 106 kJ/mol
→ C/C(OC(F)=C=N)=C(/N)O: reaction energy 164 kJ/mol   barrier 237 kJ/mol
→ CC(=O)C(N)=O.NC#CF: reaction energy 159 kJ/mol   barrier 329 kJ/mol

* * *

# C=COC(C)(NC)SC
→ C/N=C(\C)SC.CC=O: reaction energy -10 kJ/mol   barrier 113 kJ/mol
→ C=C(NC)SC.CC=O: reaction energy 22 kJ/mol   barrier 156 kJ/mol
→ C=CO/C(C)=N\C.CS: reaction energy 54 kJ/mol   barrier 188 kJ/mol

* * *

# CC1=NC(=O)S1.O=C1NC(Cl)O1
→ C=C1SC(=O)N1[C@]1(O)N[C@H](Cl)O1: reaction energy -11 kJ/mol   barrier 156 kJ/mol